Calculated reactions, lowest barriers found (gas phase, no zero-point energy; reactants and products apart; ±0.9 kcal/mol)

product, reaction energy, barrier (kcal/mol)

Reactions of BC.c1ccc(C2CCC2)cc1
CBC1C=CCC=C1C1CCC1	0	38  (addition)
CBC1C=CCC(C2CCC2)=C1	0	39  (addition)
BCC1C=CCC=C1C1CCC1	13	58  (addition)

Reactions of BC.FC(F)(F)Oc1ccccc1
CB[C@H]1C=C[C@H](OC(F)(F)F)C=C1	0	39  (addition)
CBC1C=CCC=C1OC(F)(F)F	-1	39  (addition)
CBOC(F)(F)F.c1ccccc1	-51	40
CBC1C=CCC(OC(F)(F)F)=C1	0	42  (addition)
CBC1(OC(F)(F)F)C=CCC=C1	2	44  (addition)
CBF.FC(F)Oc1ccccc1	-45	48
BCC1C=CCC(OC(F)(F)F)=C1	12	59  (addition)
BCC1C=CCC=C1OC(F)(F)F	9	60  (addition)
BC[C@H]1C=C[C@H](OC(F)(F)F)C=C1	13	60  (addition)

Reactions of BC.FC(F)(F)c1ccccc1
CBC1C=C(C(F)(F)F)C=CC1	1	16  (addition)
CBC1C=CCC(C(F)(F)F)=C1	-2	40  (addition)
CBC1(C(F)(F)F)C=CCC=C1	-1	40  (addition)
CB[C@H]1C=C[C@H](C(F)(F)F)C=C1	0	42  (addition)
CBF.FC(F)c1ccccc1	-43	44
BCC1C=CCC=C1C(F)(F)F	12	59  (addition)
BC[C@H]1C=C[C@H](C(F)(F)F)C=C1	12	61  (addition)

Reactions of BC.Brc1ccccc1
CBC1C=CC(Br)=CC1	1	17  (addition)
CBC1C=C(Br)C=CC1	2	19  (addition)
CBC1C=CCC=C1Br	-1	39  (addition)
CB[C@H]1C=C[C@H](Br)C=C1	-1	40  (addition)
CBC1C=CCC(Br)=C1	0	41  (addition)

Reactions of BC.CN(C)c1ccccc1
CB[C@H]1C=C[C@H](N(C)C)C=C1	6	28  (addition)
BCC1C=CCC=C1N(C)C	12	59  (addition)

Reactions of C=P(C)(C)C.Fc1ccccc1
CP(C)(C)(F)Cc1ccccc1	-48	22
C=P(C)(C)C[C@H]1C=C[C@H](F)C=C1	14	81  (addition)